Lowest calculated barriers found (electronic energies, gas phase; reactants and products apart; from a machine-learned potential)

reactant: CCC(C(C)=C=O)=C(O)O
product: CC[C@]1(C(=O)O)C(=O)[C@@H]1C
reaction energy: -22 ± 2 kJ/mol
barrier: 111 ± 2 kJ/mol

reactant: CCC(C(C)=C=O)=C(O)O
product: CC/C(C(=O)O)=C(\C)C=O
reaction energy: -100 ± 2 kJ/mol
barrier: 116 ± 2 kJ/mol

reactant: CCC(C(C)=C=O)=C(O)O
product: CCC1(C(=O)O)C(C)=C1O
reaction energy: 51 ± 2 kJ/mol
barrier: 143 ± 2 kJ/mol

reactant: CCC(C(C)=C=O)=C(O)O
product: CCC(=C=O)C(C)=C=O.O
reaction energy: 64 ± 2 kJ/mol
barrier: 206 ± 2 kJ/mol

reactant: CCC(C(C)=C=O)=C(O)O
product: C.C=C(C(=O)O)C(C)=C=O
reaction energy: -33 ± 2 kJ/mol
barrier: 261 ± 2 kJ/mol

---

reactant: CN[C@H](C)[C@](C)(O)NC
product: CN.CNC(C)C(C)=O
reaction energy: 48 ± 3 kJ/mol
barrier: 180 ± 3 kJ/mol

reactant: CN[C@H](C)[C@](C)(O)NC
product: CN/C(C)=C(\C)NC.O
reaction energy: 76 ± 3 kJ/mol
barrier: 230 ± 3 kJ/mol

reactant: CN[C@H](C)[C@](C)(O)NC
product: C/N=C(/C)C(C)NC.O
reaction energy: 65 ± 3 kJ/mol
barrier: 245 ± 3 kJ/mol

reactant: CN[C@H](C)[C@](C)(O)NC
product: C.CNC(=O)C(C)NC
reaction energy: -28 ± 3 kJ/mol
barrier: 317 ± 3 kJ/mol

reactant: CN[C@H](C)[C@](C)(O)NC
product: CN.CN/C(C)=C(/C)O
reaction energy: 77 ± 3 kJ/mol
barrier: 324 ± 3 kJ/mol

---

reactant: ClP1CN1.N/C=C/[S+]1[BH2-]C1
product: N/C=C/SC[BH2-][NH+]1CP1Cl
reaction energy: -89 ± 3 kJ/mol
barrier: -4 ± 3 kJ/mol

---

reactant: CC#CC1=CNC1
product: C=C(C#CC)C=N
reaction energy: -81 ± 2 kJ/mol
barrier: 125 ± 2 kJ/mol

reactant: CC#CC1=CNC1
product: C=C=C=C1CNC1
reaction energy: 56 ± 2 kJ/mol
barrier: 313 ± 2 kJ/mol

reactant: CC#CC1=CNC1
product: CC=C=C1C=NC1
reaction energy: -9 ± 2 kJ/mol
barrier: 364 ± 2 kJ/mol

---

reactant: C/C([O-])=C\C(=O)Cc1ccc(F)cc1
product: CC(=O)[C@H]1C(=O)CC2=C[CH-]C(F)=C[C@H]21
reaction energy: 159 ± 5 kJ/mol
barrier: 182 ± 4 kJ/mol

---

reactant: C[SiH2]C(S)CCO
product: C[Si@H]1OCC[C@@H]1S.[H][H]
reaction energy: -47 ± 2 kJ/mol
barrier: 184 ± 2 kJ/mol

reactant: C[SiH2]C(S)CCO
product: C[SiH2]OCCCS
reaction energy: -95 ± 2 kJ/mol
barrier: 265 ± 2 kJ/mol

reactant: C[SiH2]C(S)CCO
product: C[SiH](S)CCCO
reaction energy: -109 ± 2 kJ/mol
barrier: 271 ± 2 kJ/mol

reactant: C[SiH2]C(S)CCO
product: CC[C@H](S)[Si@H](C)O
reaction energy: -182 ± 2 kJ/mol
barrier: 302 ± 2 kJ/mol

reactant: C[SiH2]C(S)CCO
product: C=CC(S)[SiH2]C.O
reaction energy: 51 ± 2 kJ/mol
barrier: 305 ± 2 kJ/mol

reactant: C[SiH2]C(S)CCO
product: CC[C@H](S)[Si@@H](C)O
reaction energy: -184 ± 2 kJ/mol
barrier: 319 ± 2 kJ/mol

reactant: C[SiH2]C(S)CCO
product: C[SiH3].OCCC=S
reaction energy: 120 ± 2 kJ/mol
barrier: 342 ± 2 kJ/mol

reactant: C[SiH2]C(S)CCO
product: CCO.C[SiH2]C=S
reaction energy: 106 ± 2 kJ/mol
barrier: 346 ± 2 kJ/mol

reactant: C[SiH2]C(S)CCO
product: C=O.C[SiH2]C(C)S
reaction energy: 82 ± 2 kJ/mol
barrier: 401 ± 2 kJ/mol